Calculated reactions, lowest barriers found (gas phase, no zero-point energy; from a machine-learned potential, ±2 kJ/mol)

N=C1CC=CSC1=O
  OC12N=C1CC=CS2   energy change 174 kJ/mol; Ea = 229 kJ/mol
  [NH-]c1ccc[sH+]c1=O   energy change 225 kJ/mol; Ea = 242 kJ/mol
  Nc1cccsc1=O   energy change -68 kJ/mol; Ea = 249 kJ/mol
  N#CC/C=C\S[C]O   energy change 209 kJ/mol; Ea = 257 kJ/mol
  N=C(C=O)/C=C\C=S   energy change 106 kJ/mol; Ea = 282 kJ/mol
  O=C=C1CC(C=S)N1   energy change 215 kJ/mol; Ea = 301 kJ/mol
  N=c1ccc[s+][c-]1O   energy change 51 kJ/mol; Ea = 326 kJ/mol